Easiest computed reactions found for C#CCOC(=O)OC, by partner (gas phase, no zero-point energy; reactants and products apart; closed-shell steps only; ±3 kJ/mol)

hydrogen bromide: C#CCOC(O)(Br)OC, barrier 70 kJ/mol, ΔE +38 kJ/mol
hydrogen chloride: C#CCOC(O)(Cl)OC, barrier 88 kJ/mol, ΔE +48 kJ/mol
dimethylamine: C#CCO.COC(=O)N(C)C, barrier 127 kJ/mol, ΔE -27 kJ/mol
hydrogen fluoride: C#CCOC(O)(F)OC, barrier 141 kJ/mol, ΔE +26 kJ/mol
hydrazine: C#CCOC(O)(NN)OC, barrier 170 kJ/mol, ΔE +11 kJ/mol